Computed activation energies (gas phase, no zero-point energy; closed-shell steps only)

reaction, barrier (kcal/mol)
O=COB1CCC1CCl -> O=BCCC(C=O)CCl | 46.4 ± 0.6
O=COB1CCC1CCl -> O=BC(CCl)CCC=O | 47.8 ± 0.6
O=COB1CCC1CCl -> C=C1CCB1OC=O.Cl | 56.1 ± 0.6
C[C@@H]1C=C[Si@H](C)[C@@H](C)S1 -> CC[Si@]1(C)C=C[C@@H](C)S1 | 62.3 ± 0.7
C[C@@H]1C=C[Si@H](C)[C@@H](C)S1 -> C[C@H]1S[C@@H]2C[C@@H]2C[Si@@H]1C | 80.4 ± 2.1